Computed reactant, transition state and product (gas phase, electronic energies; machine-learned potential, ±3 kJ/mol)

CCC1CNOC1(C)C → C=C(C)C(CC)CNO

Start (Å)
C 2.7 -0.5 -0.6
C 1.5 0.2 0.1
C 0.2 -0.3 -0.4
C -0.1 -1.8 0.0
N -1.4 -1.8 0.6
O -2.1 -0.6 0.1
C -1.1 0.4 -0.0
C -1.0 1.1 1.4
C -1.6 1.4 -1.0
H 2.7 -0.4 -1.6
H 2.7 -1.5 -0.3
H 3.6 -0.1 -0.2
H 1.5 0.1 1.1
H 1.5 1.3 -0.2
H 0.2 -0.3 -1.5
H 0.6 -2.2 0.7
H -0.1 -2.5 -0.8
H -1.3 -1.5 1.6
H -0.7 0.4 2.1
H -0.3 1.9 1.3
H -2.0 1.5 1.6
H -2.5 1.8 -0.7
H -0.9 2.2 -1.2
H -1.8 0.9 -2.0

Saddle point (Å), 282 kJ/mol above the start
C 2.7 -0.8 -0.2
C 1.5 0.0 0.4
C 0.3 -0.3 -0.4
C -0.3 -1.7 -0.1
N -1.4 -1.6 0.9
O -2.2 -0.5 0.3
C -0.8 0.8 -0.1
C -1.0 1.4 1.1
C -1.5 1.4 -1.4
H 2.9 -0.5 -1.2
H 2.6 -1.8 -0.1
H 3.6 -0.5 0.4
H 1.4 -0.2 1.4
H 1.8 1.1 0.3
H 0.5 -0.2 -1.5
H 0.4 -2.3 0.3
H -0.7 -2.1 -1.0
H -1.0 -1.2 1.7
H -0.2 1.3 1.9
H -1.5 2.4 1.1
H -2.0 0.4 1.1
H -2.4 1.9 -1.1
H -0.8 2.1 -1.8
H -1.7 0.7 -2.1

Product (Å), 70 kJ/mol from the start
C 2.6 -0.9 0.5
C 1.4 0.0 0.7
C 0.4 0.0 -0.4
C -0.3 -1.4 -0.6
N -1.0 -1.9 0.6
O -2.3 -1.2 0.7
C -0.6 1.1 -0.3
C -0.8 1.9 0.8
C -1.5 1.3 -1.5
H 3.0 -0.8 -0.5
H 2.3 -2.0 0.6
H 3.3 -0.8 1.3
H 1.0 -0.2 1.7
H 1.8 1.1 0.8
H 0.9 0.2 -1.4
H 0.5 -2.1 -0.8
H -0.9 -1.4 -1.4
H -0.5 -1.8 1.4
H -0.2 1.8 1.7
H -1.6 2.7 0.8
H -2.0 -0.3 0.9
H -2.2 2.2 -1.4
H -0.9 1.5 -2.4
H -2.1 0.5 -1.7

Bond lengths, start to saddle to product (Å; atoms in order): O6–C7 1.44, 1.97, 2.99; C8–H21 1.09, 1.40, 2.46; O6–H21 2.65, 1.25, 0.97